Computed activation energies (electronic energies, gas phase; relative to separate molecules; closed-shell steps only; machine-learned potential)

reaction, barrier (kJ/mol)
CNC1(Cl)NOCO1 >> CNC1=NOCO1.Cl  17 ± 2
CNC1(Cl)NOCO1 >> C/N=C1/NOCO1.Cl  90 ± 2
CNC1(Cl)NOCO1 >> C/N=C1\NOCO1.Cl  93 ± 2
CNC1(Cl)NOCO1 >> C=O.CN/C(Cl)=[NH+]\[O-]  121 ± 2
CC(NN)SCN >> C=N.CC(S)NN  199 ± 2
C=C(C)CPC.CC1NPC1=O >> C=C(C)CP(C)C(=O)PNCC  269 ± 4
C=NC(=O)CC(=C)Br >> C=C(Br)CCN=C=O  101 ± 2
C=NC(=O)CC(=C)Br >> CC1(Br)C=NC(=O)C1  240 ± 2
C=NC(=O)CC(=C)Br >> O=C1C=C(Br)CCN1  258 ± 2
C=NC(=O)CC(=C)Br >> C=N/C(O)=C\C(=C)Br  268 ± 2
C=NC(=O)CC(=C)Br >> Br.C=C=CC(=O)N=C  273 ± 2
C=NC(=O)CC(=C)Br >> Br.C#CCC(=O)N=C  276 ± 2
N[C@H]1C(Br)=C[C@@H]2C[C@H]12 >> NC1=C(Br)C=CCC1  229 ± 3
N[C@H]1C(Br)=C[C@@H]2C[C@H]12 >> N=C/C(Br)=C\C1CC1  348 ± 9
C=NC(=C)C(O)F >> OC(F)C1=NCC1  167 ± 2
C=NC(=C)C(O)F >> C=NC(=C)C=O.F  187 ± 2
C=NC(=C)C(O)F >> C=N[C@]1(C)O[C@@H]1F  224 ± 2
C=NC(=C)C(O)F >> C=C=NC.O=CF  240 ± 2
C=NC(=C)C(O)F >> C/N=C1/CC1(O)F  288 ± 2
C=NC(=C)C(O)F >> OC/N=C1/CC1F  308 ± 2
C=NC(=C)C(O)F >> CC1=NCOC1F  406 ± 2
NC(=S)CO.OCC(F)CS >> N[C@](S)(CO)SC[C@@H](F)CO  109 ± 3
NC(=S)CO.OCC(F)CS >> N[C-](CO)[SH+]C(S)C(F)CO  314 ± 9
BrC1C=NC1.C=C=C1BCS1 >> C=C=C1[S+]2C[B-]12C(Br)CN=C  169 ± 3